Computed reactions and their energies (electronic energies, gas phase; products apart; closed-shell steps only; ±0.6 kcal/mol)

CC1C(C(=O)F)=NC1(C)C
→ C/C=C(/N=C(C)C)C(=O)F: ΔE = -6 kcal/mol  (ring opening)
→ C/C=C(\N=C(C)C)C(=O)F: ΔE = -10 kcal/mol  (ring opening)
→ C=CC(C)(C)N=C=C(O)F: ΔE = +44 kcal/mol
C1OCPO1
→ COCP=O: ΔE = +8 kcal/mol
→ C1OP1.C=O: ΔE = +37 kcal/mol  (loss of formaldehyde)
→ C=POCO: ΔE = +2 kcal/mol
→ CPOC=O: ΔE = -19 kcal/mol
→ C=O.O=CP: ΔE = +33 kcal/mol  (loss of formaldehyde)
→ OCOC=P: ΔE = +20 kcal/mol
CC#CC(=O)/C=C(/C)F
→ C=C=C=C(O)/C=C(/C)F: ΔE = +17 kcal/mol  ([1,5] hydrogen shift)
→ CC#CC(C)(F)C=C=O: ΔE = +5 kcal/mol  ([1,3] shift of a group)
→ CC(F)=C=C1C=C(C)O1: ΔE = +28 kcal/mol
CN1COC1SC#N
→ C=NC.N#CSC=O: ΔE = -2 kcal/mol  (retro-[2+2] cycloaddition)
→ CN(C#N)COC=S: ΔE = -16 kcal/mol
→ C/N=C\SC#N.C=O: ΔE = +3 kcal/mol  (retro-[2+2] cycloaddition)
→ C/N=C/SC#N.C=O: ΔE = +3 kcal/mol  (retro-[2+2] cycloaddition)
CCC1=C(C)C1(C)CCl
→ CC=C=C(C)C(C)CCl: ΔE = -13 kcal/mol
→ C=C=C(CC)C(C)CCl: ΔE = -12 kcal/mol
→ CC=C1C(C)=C1C.CCl: ΔE = +28 kcal/mol  (loss of chloromethane)
→ C=C1C(C)=C1CC.CCl: ΔE = +28 kcal/mol  (loss of chloromethane)
→ C.C/C=C1C(C)=C\1CCl: ΔE = +27 kcal/mol  (loss of methane)
N=C(Cl)C1=C(Cl)OO1
→ N=C(Cl)C(=O)C(=O)Cl: ΔE = -89 kcal/mol  (ring opening)
→ N=C=C(OCl)C(=O)Cl: ΔE = -32 kcal/mol
C=C=CCCC1=CN(C)N1
→ C=C=CCCC(=N)/C=N/C: ΔE = -41 kcal/mol  (ring opening)
→ C=C=CCCC1C=[N+](C)[N-]1: ΔE = +14 kcal/mol  ([1,2] hydrogen shift)
C=C(C)C(=C)C(N)OC
→ C=C(C)/C(C)=C\N.C=O: ΔE = +10 kcal/mol  (loss of formaldehyde)
→ COC(N)C1=C(C)CC1: ΔE = +7 kcal/mol  (ring closure (ring of 4))
→ C=C(C)C(=C)C=N.CO: ΔE = +16 kcal/mol  (loss of methanol)